Easiest reactions found, calculated (gas phase, no zero-point energy; closed-shell steps only; ±3 kJ/mol)

product, barrier, reaction energy (kJ/mol)

C[C@H]1P(Cl)[C@@]1(C)P(C)C
C=C(C(C)PCl)P(C)C	200	+32
C=CC(C)(PCl)P(C)C	206	+37
C/C(PCl)=C(/C)P(C)C	226	+28
C/C(=P/Cl)C(C)P(C)C	260	-1


C=CCc1cc(O)[nH]n1
C=CCC1=CC(O)N=N1	246	+127  ([1,5] hydrogen shift)
C=CCC1=N[NH2+]C([O-])=C1	264	+90  ([1,3] hydrogen shift)
C=CCC1=NNC(=O)C1	281	-12  ([1,3] hydrogen shift)
C=CCc1cc([OH2+])n[n-]1	314	+288  ([1,3] hydrogen shift)
OC12C=CCC(=C1)NN2	406	+268
Oc1[nH]nc2c1CCC2	455	-40
C=CCc1cc(=O)[nH][nH]1	475	+9  ([1,5] hydrogen shift)